Loss of isocyanic acid: 12 computed examples (electronic energies, gas phase; products apart; closed-shell steps only)

(barrier, reaction energy; kJ/mol)
NC(=O)C(=O)C(=O)CCl>>N=C=O.O=C=C(O)CCl  232 ± 3  133 ± 3
NCOC(N)=O>>N=C=O.NCO  238 ± 2  108 ± 2
COCC(=O)C(=O)C(N)=O>>COCC(O)=C=O.N=C=O  255 ± 3  138 ± 3
CC(=C=O)C(N)=O>>CC=C=O.N=C=O  256 ± 2  84 ± 2
CC(=C=O)C(N)=O>>CC#CO.N=C=O  257 ± 2  205 ± 2
CC(=O)OC(=C=O)CC(N)=O>>C=C(C=O)OC(C)=O.N=C=O  274 ± 3  30 ± 3
NC(=O)C(=O)C(=O)OC(F)(F)F>>N=C=O.O=C=C(O)OC(F)(F)F  275 ± 4  238 ± 4
NC(=O)CC=C=O>>CC=C=O.N=C=O  363 ± 2  66 ± 2
CC(=O)OC(=C=O)CC(N)=O>>CC(=O)OC(C)=C=O.N=C=O  370 ± 3  72 ± 3
NC(=O)CC(=C=O)C(F)F>>CC(=C=O)C(F)F.N=C=O  373 ± 3  72 ± 3
NC(=O)CC(=C=O)c1ccc(N)cc1>>CC(=C=O)c1ccc(N)cc1.N=C=O  383 ± 4  70 ± 4
NC(=O)C(=O)c1ccccc1>>N=C=O.O=C=C1C=CC=CC1  398 ± 9  222 ± 3